Calculated reactions, lowest barriers found (gas phase, electronic energies; products apart; ±0.6 kcal/mol)

product, barrier, reaction energy (kcal/mol)

**CCC1=CCC(F)OC1**
C=CC(=C)CC.O=CF	49.5	+18.4
CCC1=CC=COC1.F	52.0	+16.1
CC/C(=C/CC=O)CF	78.9	+12.7
CC/C(=C/C=C/F)CO	80.5	+20.2
CC/C(=C/C=C\F)CO	81.5	+19.6